Reactions found by calculation (gas phase, no zero-point energy; products apart; closed-shell steps only)

C[CH:3](C(CO)=[NH:4])[S:2][CH3:1]>>C/[CH:3]=C(\CO)[NH2:4].[CH2:1]=[S:2]
broken C1–H5, S2–C3; formed N4–H5
activation energy 1.75 ± 0.02 eV, reaction energy +1.42 ± 0.02 eV

CSC(C)[C:1](=[NH:2])[CH2:3]O>>CSC(C)[C:1]#[N:2].O[CH3:3]
broken C1–C3, N2–H4; formed C3–H4
activation energy 4.26 ± 0.02 eV, reaction energy +0.54 ± 0.02 eV

CSC(C)[C:1](=N)[CH2:2][OH:3]>>CSC(C)[CH:1]=N.[CH2:2]=[O:3]
broken C1–C2, O3–H4; formed C1–H4
activation energy 4.32 ± 0.03 eV, reaction energy +1.12 ± 0.02 eV

CS[CH:1](C)[C:2](CO)=[NH:3]>>CS[CH2:1]C.OC[C:2]#[N:3]
broken C1–C2, N3–H4; formed C1–H4
activation energy 4.33 ± 0.02 eV, reaction energy +0.61 ± 0.02 eV

CS[S:1][CH:2](C)[CH2:3][SH:4]>>CS[S:1][CH2:3][CH:2](C)[SH:4]
broken S1–C2, C3–S4; formed S1–C3, C2–S4
activation energy 2.69 ± 0.03 eV, reaction energy +0.01 ± 0.02 eV

C[S:1][S:2][CH:3](C)CS>>C[C:3](CS)=[S:2].C[SH:1]
broken S1–S2, C3–H4; formed S1–H4
activation energy 3.00 ± 0.09 eV, reaction energy +1.10 ± 0.02 eV

CSS[CH:1](C)[CH2:2][SH:3]>>CSS[CH2:1]C.[CH2:2]=[S:3]
broken C1–C2, S3–H4; formed C1–H4
activation energy 3.59 ± 0.02 eV, reaction energy +1.25 ± 0.02 eV

N/N=C(\N)C[C@H:1]1[CH2:2][C@@H:3]1N>>N/N=C(\N)C/[CH:1]=[CH:2]/[CH2:3]N
broken C1–C3, C2–H4; formed C3–H4
activation energy 2.91 ± 0.03 eV, reaction energy -0.22 ± 0.03 eV

N/N=C(\N)[CH2:1][C@@H:2]1[C@@H](N)[CH2:3]1>>N/N=C(N)/[CH:1]=[CH:2]/C(N)[CH3:3]
broken C1–H4, C2–C3; formed C3–H4
activation energy 3.45 ± 0.09 eV, reaction energy -0.41 ± 0.03 eV

N/N=C(\N)C[C@H]1[CH2:1][C@@H:2]1[NH2:3]>>N/N=C(\N)CC([CH3:1])[CH:2]=[NH:3]
broken C1–C2, N3–H4; formed C1–H4
activation energy 3.74 ± 0.03 eV, reaction energy -0.64 ± 0.03 eV

CN[C@:1]1(C)[CH2:2][C@@H:3](C)[P:4]1C>>CN/[C:1](C)=[P:4]\C.C[CH:3]=[CH2:2]
broken C1–C2, C3–P4
activation energy 2.76 ± 0.09 eV, reaction energy +1.09 ± 0.03 eV

C[C@@H]1C[C@:2]([NH:1]C)([CH3:3])P1C>>CC1C/[C:2](=[N:1]\C)P1C.[CH4:3]
broken N1–H4, C2–C3; formed C3–H4
activation energy 3.60 ± 0.09 eV, reaction energy +0.61 ± 0.03 eV